Isomers by computed energy, kcal/mol (gas phase, electronic energies; best shapes found; from a machine-learned potential, ±0.6 kcal/mol)

isomer,energy
C#CC(C)=C=C(Br)CF,0.0
CC(=C=CBr)C#CCF,0.7
CC(=C=CCF)C#CBr,5.0

isomer,energy
CCN(C)[C@H]1CCC[C@H]1C,0.0
C=C(C(C)CC)N(C)CC,11.1
[CH-]=C(C(C)CC)[NH+](C)CC,71.3

isomer,energy
C#C/C(=C\C=C)C(C)(F)C=O,0.0
C#CC(=C=CC)C(C)(F)C=O,16.4
C=CC1=C(C(C)(F)C=O)C1=C,21.0
C/C=C1\C2=C=CO[C@H]1[C@]2(C)F,55.2

isomer,energy
C=C1NC(=O)CC1C,0.0
CC1=NC(=O)CC1C,3.7
CC1CC(=O)CC1=N,12.0
CC(=N)C(C)C=C=O,32.7
C=C(N)C(C)C=C=O,36.8

isomer,energy
CC1=CCC(Br)=C1C(C)N,0.0
CC1=C(C(C)N)C(Br)=CC1,1.2
C[C@H](N)C1=C(Br)C=C[C@H]1C,2.3

isomer,energy
O=C1CCOCN1CCl,0.0
C=CC(=O)N(CO)CCl,9.4
O=CCCO/C=N/CCl,22.5
C=NCOCCC(=O)Cl,23.0
O=CCCOC/N=C\Cl,29.8
O=C=CCOCNCCl,33.5
O[C@]12CCO[C@H]1N2CCl,35.8